Computed reactions, easiest found (gas phase, electronic energies; relative to separate molecules; products apart, ions in contact; closed-shell steps only; machine-learned potential)

# C=C(C)C(=N)S.O=CC1=C(Cl)C1
* C=C(C)C(=S)N[C@]1(Cl)C[C@H]1C=O, barrier 46 ± 4 kJ/mol   ΔE -231 ± 4 kJ/mol  (addition)
* C=C(C)C(=S)N[C@]1(C=O)C[C@H]1Cl, barrier 70 ± 4 kJ/mol   ΔE -231 ± 4 kJ/mol  (addition)
* C=C(CC(O)C1=C(Cl)C1)C(=N)S, barrier 124 ± 4 kJ/mol   ΔE -54 ± 4 kJ/mol  (addition)
* C=C(C)[C@](N)(S)[C@@]1(C=O)C=C1Cl, barrier 149 ± 4 kJ/mol   ΔE -52 ± 4 kJ/mol  (addition)


# CC(C=N)N=O.CNCP
* CNC[C@H](NP)[C@@H](C)N=O, barrier 246 ± 3 kJ/mol   ΔE -96 ± 3 kJ/mol


# C=N/C(=C/C)N=C(C)C
* C=C/C(N=C)=N\C(C)C, barrier 169 ± 3 kJ/mol   ΔE +20 ± 3 kJ/mol  ([1,5] hydrogen shift)
* C=NC1=NC(C)(C)C1C, barrier 189 ± 3 kJ/mol   ΔE +16 ± 3 kJ/mol  (ring closure (ring of 4))
* C=C/C(N=C(C)C)=N/C, barrier 336 ± 3 kJ/mol   ΔE -15 ± 3 kJ/mol  ([1,5] hydrogen shift)
* CC#N.CC=C=NCC, barrier 354 ± 3 kJ/mol   ΔE +52 ± 3 kJ/mol
* C=NC1=N[C@H](C)C[C@@H]1C, barrier 420 ± 9 kJ/mol   ΔE -67 ± 3 kJ/mol


# C[C@H](N)[C@@H]1CN1C
* C=NCCC(C)N, barrier 286 ± 9 kJ/mol   ΔE -47 ± 2 kJ/mol
* C=N[C@@H](C)[C@H](C)N, barrier 288 ± 9 kJ/mol   ΔE -60 ± 2 kJ/mol
* CC([NH3+])[C-]1CN1C, barrier 301 ± 2 kJ/mol   ΔE +281 ± 2 kJ/mol  ([1,3] hydrogen shift)
* C.CN1CC1C=N, barrier 367 ± 9 kJ/mol   ΔE +75 ± 2 kJ/mol  (loss of methane)


# C/C(=N\C(Br)=C\F)NN
* C[C@]1(NN)N=C(Br)[C@@H]1F, barrier 144 ± 3 kJ/mol   ΔE +44 ± 3 kJ/mol  (ring closure (ring of 4))
* C=C(/N=C(/Br)CF)NN, barrier 176 ± 3 kJ/mol   ΔE +40 ± 3 kJ/mol  ([1,5] hydrogen shift)
* C/C(=N\N)N/C(Br)=C/F, barrier 191 ± 3 kJ/mol   ΔE +6 ± 3 kJ/mol  ([1,3] hydrogen shift)


# COc1ccc(CO[O+](C)CO)cc1
* C=O.CO[OH+]Cc1ccc(OC)cc1, barrier 56 ± 2 kJ/mol   ΔE +7 ± 2 kJ/mol  (loss of formaldehyde)


# O=C(F)[C@H]1O[C@@H]1C=S
* O=C(F)/C=[O+]\C=C\[S-], barrier 148 ± 9 kJ/mol   ΔE +111 ± 9 kJ/mol  (ring opening)
* O=C(F)C1C=CSO1, barrier 219 ± 9 kJ/mol   ΔE -41 ± 2 kJ/mol  ([1,3] shift of a group)
* O=C(F)C1O/C1=C/S, barrier 266 ± 2 kJ/mol   ΔE +43 ± 2 kJ/mol  ([1,3] hydrogen shift)
* F.O=C=C1OC1C=S, barrier 292 ± 2 kJ/mol   ΔE +214 ± 2 kJ/mol  (loss of hydrogen fluoride)
* O=C(F)C(O)C=C=S, barrier 310 ± 9 kJ/mol   ΔE -47 ± 2 kJ/mol


# C/C=C(\F)OC(=N)ON
* CCC(=O)F.N#CON, barrier 166 ± 3 kJ/mol   ΔE -1 ± 3 kJ/mol
* CC(C(=N)ON)C(=O)F, barrier 250 ± 3 kJ/mol   ΔE -116 ± 3 kJ/mol  ([1,3] shift of a group)
* C/C=C(/O)F.N=C1NO1, barrier 260 ± 3 kJ/mol   ΔE +127 ± 3 kJ/mol
* C/C=C(\F)OC#N.NO, barrier 322 ± 3 kJ/mol   ΔE +118 ± 3 kJ/mol
* C/C=C(\F)O[C]N.N=O, barrier 328 ± 3 kJ/mol   ΔE +273 ± 3 kJ/mol


# CC[C@](Cl)(CO)[C@@H](C)S
* C/C=C(\CO)C(C)S.Cl, barrier 193 ± 3 kJ/mol   ΔE +79 ± 3 kJ/mol  (loss of hydrogen chloride)
* C/C=C(/CO)C(C)S.Cl, barrier 213 ± 3 kJ/mol   ΔE +83 ± 3 kJ/mol  (loss of hydrogen chloride)
* CC/C(CO)=C(\C)S.Cl, barrier 223 ± 3 kJ/mol   ΔE +76 ± 3 kJ/mol  (loss of hydrogen chloride)
* C[C@@H](S)[C@](C)(CO)CCl, barrier 288 ± 3 kJ/mol   ΔE +8 ± 3 kJ/mol
* C=CC(Cl)(CC)CO.S, barrier 305 ± 9 kJ/mol   ΔE +87 ± 3 kJ/mol  (loss of hydrogen sulfide)
* CC=S.CCC(Cl)CO, barrier 348 ± 3 kJ/mol   ΔE +90 ± 3 kJ/mol
* C=O.CC[C@@H](Cl)[C@@H](C)S, barrier 398 ± 3 kJ/mol   ΔE +80 ± 3 kJ/mol  (loss of formaldehyde)
* C.CCC(Cl)(C=S)CO, barrier 418 ± 3 kJ/mol   ΔE +85 ± 3 kJ/mol  (loss of methane)


# COC1(C)CNO1
* C=N.COC(C)=O, barrier 161 ± 9 kJ/mol   ΔE -189 ± 2 kJ/mol  (retro-[2+2] cycloaddition)
* C=C(CNO)OC, barrier 233 ± 2 kJ/mol   ΔE -13 ± 2 kJ/mol
* CONCC(C)=O, barrier 298 ± 2 kJ/mol   ΔE -64 ± 2 kJ/mol


# CC(C)(O)C(C)(C)CCO
* CC(C)=O.CC(C)CCO, barrier 350 ± 2 kJ/mol   ΔE +38 ± 2 kJ/mol  (loss of acetone)
* C.CC(=O)C(C)(C)CCO, barrier 368 ± 2 kJ/mol   ΔE +28 ± 2 kJ/mol  (loss of methane)
* C=O.CC(C)(C)C(C)(C)O, barrier 399 ± 2 kJ/mol   ΔE +77 ± 2 kJ/mol  (loss of formaldehyde)
* C=C(C)CCO.CC(C)O, barrier 458 ± 2 kJ/mol   ΔE +93 ± 2 kJ/mol


# F[C@H]1[C@H](P)CCO[C@H]1Cl
* F.PC1=CC(Cl)OCC1, barrier 274 ± 3 kJ/mol   ΔE +43 ± 3 kJ/mol  (loss of hydrogen fluoride)
* O=C[C@@H](F)[C@H](P)CCCl, barrier 308 ± 3 kJ/mol   ΔE +32 ± 3 kJ/mol
* C=C[C@@H](P)[C@H](F)[C@@H](O)Cl, barrier 348 ± 3 kJ/mol   ΔE +51 ± 3 kJ/mol
* FC1=C[OH+]CCC1P.[Cl-], barrier 373 ± 3 kJ/mol   ΔE +302 ± 3 kJ/mol  (loss of chloride)